C=CC=O with 23 partners: lowest calculated barriers found (electronic energies, gas phase; relative to separate molecules; machine-learned potential)

| partner | products | barrier (kJ/mol) | reaction energy (kJ/mol) |
|---|---|---|---|
| methylenetrimethylphosphorane | CP1(C)(C)CCC1C=O | 22 ± 3 | -71 ± 3 |
| nitrone | CN1CCC(C=O)O1 | 31 ± 2 | -126 ± 2 |
| formonitrile oxide | O=CC1CC=NO1 | 42 ± 2 | -178 ± 2 |
| hydroxyborane | C/C=C\OBO | 47 ± 2 | -233 ± 2 |
| formic acid | C=CC(O)OC=O | 47 ± 1 | -37 ± 1 |
| cyclopentadiene | O=C[C@@H]1C[C@H]2C=C[C@@H]1C2 | 55 ± 2 | -111 ± 2 |
| hydrogen chloride | O/C=C\CCl | 59 ± 2 | -37 ± 1 |
| pyrrole | O=C[C@@H]1C[C@H]2C=C[C@@H]1N2 | 60 ± 3 | -15 ± 3 |
| N,N-dimethylvinylamine | CN(C)C1CCC=CO1 | 64 ± 3 | -120 ± 3 |
| hydrazine | NNC/C=C\O | 68 ± 2 | -59 ± 2 |
| isoprene | CC1=CCC(C=O)CC1 | 70 ± 2 | -176 ± 2 |
| 1-methoxybutadiene | CO[C@@H]1C=CCC[C@H]1C=O | 70 ± 2 | -156 ± 2 |
| nitric acid | C=CC(O)O[N+](=O)[O-] | 74 ± 2 | -40 ± 2 |
| ammonia | NC/C=C\O | 80 ± 1 | -39 ± 1 |
| methanethiol | CSC/C=C\O | 82 ± 2 | -68 ± 2 |
| hydrogen sulfide | O/C=C\CS | 94 ± 2 | -51 ± 1 |
| phosphine | C1=CO[PH3]C1 | 95 ± 2 | -11 ± 2 |
| hydrogen peroxide | O/C=C\COO | 99 ± 1 | -42 ± 1 |
| imidazole | O=C[C@@H]1C[C@@H]2C=N[C@H]1N2 | 101 ± 3 | -17 ± 3 |
| hydrogen fluoride | O/C=C\CF | 104 ± 2 | -13 ± 1 |
| hydrogen cyanide | C1=COC=NC1 | 116 ± 2 | -63 ± 2 |
| phenol | O=C[C@@H]1C[C@H]2C=C[C@]1(O)C=C2 | 125 ± 2 | 15 ± 2 |
| trimethylphosphine | CP(C)CC/C=C\O | 226 ± 2 | -51 ± 2 |